Easiest reactions found, calculated (gas phase, no zero-point energy; products apart; closed-shell steps only; machine-learned potential)

Reactions of CC(F)=C=C1COC1C
* C=C=C=C(C)F.CC=O, activation energy 215 ± 9 kJ/mol, energy change 42 ± 3 kJ/mol
* C=COCC#CC(C)F, activation energy 229 ± 3 kJ/mol, energy change 1 ± 3 kJ/mol
* C=CC(=C=C(C)F)CO, activation energy 265 ± 3 kJ/mol, energy change -44 ± 3 kJ/mol
* CC#CC1=COC1C.F, activation energy 285 ± 3 kJ/mol, energy change 31 ± 3 kJ/mol
* C/C(F)=C\C1=COC1C, activation energy 348 ± 3 kJ/mol, energy change -72 ± 3 kJ/mol
Reactions of C=C1[C@H](C)N1[C@H](C)N
* CC1=NC1C.CC=N, activation energy 175 ± 2 kJ/mol, energy change 54 ± 2 kJ/mol
Reactions of C[C@H]1C=C(Br)[C@@]1(C)Cl
* C/C=C/C(Br)=C(/C)Cl, activation energy 158 ± 2 kJ/mol, energy change -31 ± 2 kJ/mol
* C/C=C\C(Br)=C(/C)Cl, activation energy 158 ± 2 kJ/mol, energy change -18 ± 2 kJ/mol
* CC1=C(Br)[C@H](Cl)[C@@H]1C, activation energy 216 ± 2 kJ/mol, energy change -9 ± 2 kJ/mol
* C=C1C(Br)=CC1C.Cl, activation energy 226 ± 2 kJ/mol, energy change 87 ± 2 kJ/mol
Reactions of C[C@H]1C[C@](C)(O)[C@@H]1[SiH3]
* CC1=CC(C)C1.O[SiH3], activation energy 165 ± 2 kJ/mol, energy change -11 ± 2 kJ/mol
* CC(=O)CC(C)C[SiH3], activation energy 264 ± 9 kJ/mol, energy change -65 ± 2 kJ/mol
* C/C(O)=C/CC(C)[SiH3], activation energy 352 ± 2 kJ/mol, energy change -13 ± 2 kJ/mol
* C.C[C@H]1CC(=O)[C@@H]1[SiH3], activation energy 371 ± 2 kJ/mol, energy change 25 ± 2 kJ/mol
* C[C@@H]1C[SiH2][C@@](C)(O)C1, activation energy 380 ± 2 kJ/mol, energy change -81 ± 2 kJ/mol
Reactions of N[C@H]1[C@H](O)C=CC[C@H]1N
* N[C@@H]1[C@H]([NH3+])C=C[CH-][C@H]1O, activation energy 253 ± 3 kJ/mol, energy change 204 ± 3 kJ/mol
* N[C@H]1C=CC=C[C@H]1N.O, activation energy 294 ± 3 kJ/mol, energy change 57 ± 3 kJ/mol
* C=CC[C@@H](N)[C@@H](N)C=O, activation energy 321 ± 9 kJ/mol, energy change 59 ± 3 kJ/mol
* N[C@@H]1[C@H]2C[C@@H](C[C@H]1O)N2, activation energy 350 ± 3 kJ/mol, energy change 67 ± 3 kJ/mol
Reactions of S[C@H]1CSN[C@H]1S
* [S-][C@@H]1[NH2+]SC[C@@H]1S, activation energy 132 ± 2 kJ/mol, energy change 71 ± 2 kJ/mol
* S.SC1C=NSC1, activation energy 197 ± 2 kJ/mol, energy change 37 ± 2 kJ/mol
* S.SC1=CNSC1, activation energy 307 ± 2 kJ/mol, energy change 80 ± 2 kJ/mol
* S[C@H]1C[C@@H](S)SN1, activation energy 362 ± 2 kJ/mol, energy change -1 ± 2 kJ/mol